Easiest reactions found, calculated (electronic energies, gas phase; reactants and products apart)

FC1=C(Cl)S1.O=C/C=C/CS
→ O=C(/C=C/CS)C(Cl)C(F)=S: activation energy 44 ± 9 kJ/mol, ΔE -309 ± 3 kJ/mol
→ O=C/C=C/CS[S+]1[C-](Cl)C1F: activation energy 74 ± 3 kJ/mol, ΔE -81 ± 3 kJ/mol
→ O=C[C@@H](/C=C/S)[C@@]1(F)S[C@@H]1Cl: activation energy 86 ± 4 kJ/mol, ΔE -263 ± 3 kJ/mol

---

O=C1C=CN=CC1
→ C=C/N=C\C=C=O: activation energy 141 ± 2 kJ/mol, ΔE 101 ± 2 kJ/mol
→ Oc1ccncc1: activation energy 223 ± 2 kJ/mol, ΔE -84 ± 2 kJ/mol
→ C=C1C=CN=CO1: activation energy 340 ± 3 kJ/mol, ΔE 36 ± 2 kJ/mol

---

CC(=O)O/C=C\C=O.[CH2-][S+](C)C
→ CC(=O)OC(/C=C\[O-])C[S+](C)C: activation energy 55 ± 4 kJ/mol, ΔE -123 ± 4 kJ/mol

---

C/N=N/CB(O)O
→ C=NNC.O=BO: activation energy 133 ± 2 kJ/mol, ΔE 122 ± 2 kJ/mol
→ CN/N=C\B(O)O: activation energy 248 ± 2 kJ/mol, ΔE 4 ± 2 kJ/mol
→ C=NNCB(O)O: activation energy 292 ± 2 kJ/mol, ΔE 3 ± 2 kJ/mol
→ C=N/N=C/B(O)O.[H][H]: activation energy 368 ± 2 kJ/mol, ΔE 124 ± 2 kJ/mol

---

C/N=N\CC(C)=O
→ C=NN1CC1(C)O: activation energy 185 ± 2 kJ/mol, ΔE 51 ± 2 kJ/mol
→ [CH2-]/[N+](=N\C)C(C)=O: activation energy 188 ± 2 kJ/mol, ΔE 30 ± 2 kJ/mol
→ C=C([O-])C/[NH+]=N\C: activation energy 208 ± 2 kJ/mol, ΔE 175 ± 2 kJ/mol
→ C/N=N\C=C(/C)O: activation energy 245 ± 2 kJ/mol, ΔE 15 ± 2 kJ/mol
→ C=N/N=C/C(C)=O.[H][H]: activation energy 251 ± 2 kJ/mol, ΔE 81 ± 2 kJ/mol

---

C/N=N\CN(C)C
→ C=N[N-]C[NH+](C)C: activation energy 154 ± 2 kJ/mol, ΔE 136 ± 2 kJ/mol
→ C=NC.C=NNC: activation energy 230 ± 2 kJ/mol, ΔE 39 ± 2 kJ/mol
→ C=[NH+][N-]CN(C)C: activation energy 259 ± 2 kJ/mol, ΔE 42 ± 2 kJ/mol
→ C=N/N=C\N(C)C.[H][H]: activation energy 263 ± 2 kJ/mol, ΔE 61 ± 2 kJ/mol